Computed reactions and their energies (electronic energies, gas phase; relative to separate molecules; closed-shell steps only; from a machine-learned potential, ±0.7 kcal/mol)

C=[C:1]=Cc1scc[cH:2]1.c1c[cH:3][cH:4]o1>>C=[C:1]1C=C2SC=C[C@H:2]2[C@H:4]2OC=C[C@@H:3]12
formed C1-C3, C2-C4
ΔE -23.2 kcal/mol

C(=[CH:1]c1cccs1)=[CH2:2].c1c[cH:3][cH:4]o1>>C(#[C:1]c1cccs1)[CH2:2][CH:3]1C=CO[CH2:4]1
broken C1-H5; formed C2-C3, H5-C4
ΔE -7.4 kcal/mol

C=[C:1]=Cc1scc[cH:2]1.c1c[cH:3]co1>>C=[CH:1]/C=C1/SC=C[CH:2]1[c:3]1ccoc1
broken C3-H4; formed C1-H4, C2-C3
ΔE -18.8 kcal/mol

CC1C[P:2](C#[CH:1])[C:3]1=[CH2:4]>>CC(C[P:2]=C=[CH2:1])[C:3]#[CH:4]
broken P2-C3, C4-H5; formed C1-H5
ΔE 15.9 kcal/mol

C#C[P:1]1C(=C)[CH:3](C)[CH2:2]1>>C#C[PH:1]C(=C)[C:3](C)=[CH2:2]
broken P1-C2, C3-H4; formed P1-H4
ΔE 3.1 kcal/mol

CC1CP(C#[CH:1])C1=[CH2:2]>>CC1CP2#C[CH2:1][CH:2]=C12
broken C2-H3; formed C1-C2, C1-H3
ΔE 52.7 kcal/mol